Calculated reactions, lowest barriers found (gas phase, electronic energies; products apart; closed-shell steps only; from a machine-learned potential)

Reactions of C/C(C=O)=N/O

| product | barrier (kcal/mol) | reaction energy (kcal/mol) |
|---|---|---|
| CC#N.O.[C-]#[O+] | 53.2 ± 0.5 | -32.6 ± 0.4 |
| C/C(C=O)=[NH+]/[O-] | 55.6 ± 0.4 | 8.0 ± 0.4 |
| CC(C=O)N=O | 69.2 ± 0.4 | 18.4 ± 0.4 |

Reactions of CN(C)/C(CC1CO1)=N\O

| product | barrier (kcal/mol) | reaction energy (kcal/mol) |
|---|---|---|
| CC(=O)C/C(=N/O)N(C)C | 61.2 ± 2.1 | -29.3 ± 0.7 |

Reactions of CC(=O)/C(Cc1ccncc1)=N\O

| product | barrier (kcal/mol) | reaction energy (kcal/mol) |
|---|---|---|
| CC(=O)C(Cc1ccncc1)N=O | 70.6 ± 0.9 | 16.4 ± 0.9 |
| C.O=C=C(Cc1ccncc1)N=O | 72.4 ± 0.9 | 35.6 ± 0.9 |
| CC(=O)[C@@]1(N=O)C[C@@]12C=CN=CC2 | 74.5 ± 0.9 | 52.3 ± 0.9 |
| C=C1C=CN=CC1OC(C)=C=NO | 86.2 ± 1.0 | 69.3 ± 0.9 |

Reactions of OCC/C(Cc1cccs1)=N/O

| product | barrier (kcal/mol) | reaction energy (kcal/mol) |
|---|---|---|
| C=C(Cc1cccs1)NO.C=O | 43.6 ± 0.8 | 33.5 ± 0.8 |
| O=N[C@@]1(CCO)C[C@@]12CC=CS2 | 56.1 ± 0.9 | 45.0 ± 0.8 |
| C=C(CCO)N=O.c1ccsc1 | 69.5 ± 0.8 | 40.6 ± 0.8 |
| C/C(Cc1cccs1)=N/O.C=O | 93.8 ± 0.8 | 19.4 ± 0.8 |

Reactions of CO/C(C)=N\O

| product | barrier (kcal/mol) | reaction energy (kcal/mol) |
|---|---|---|
| C=C(NO)OC | 64.3 ± 0.4 | 13.3 ± 0.4 |
| C=C=NO.CO | 81.1 ± 0.4 | 38.7 ± 0.4 |
| C/N=C(/O)OC | 93.4 ± 0.5 | -33.9 ± 0.4 |

Reactions of O=C(O)C/C(CF)=N/O

| product | barrier (kcal/mol) | reaction energy (kcal/mol) |
|---|---|---|
| C=C(CF)NO.O=C=O | 34.0 ± 0.6 | 7.6 ± 0.6 |
| C=C(CC(=O)O)N=O.F | 47.2 ± 0.6 | 25.7 ± 0.6 |
| O=C(O)/C=C(\CF)NO | 63.6 ± 0.6 | 10.9 ± 0.6 |
| O/N=C(/C=C(O)O)CF | 70.4 ± 0.6 | 13.5 ± 0.6 |
| C/C(CF)=N/O.O=C=O | 76.5 ± 0.6 | -6.5 ± 0.6 |

Reactions of COC(=O)C/C(=N\O)c1ccncc1

| product | barrier (kcal/mol) | reaction energy (kcal/mol) |
|---|---|---|
| COC(=O)C/C(=[NH+]\[O-])c1ccncc1 | 56.0 ± 1.0 | 9.6 ± 1.0 |
| CO/C([O-])=C/C(=N\O)C1=CC=[N+]=CC1 | 79.6 ± 2.2 | 64.9 ± 2.2 |

Reactions of C=CC/C(Cc1ccc(F)cc1)=N\O

| product | barrier (kcal/mol) | reaction energy (kcal/mol) |
|---|---|---|
| C=CC/C(=N\O)[C@H]1[C@@H]2C=C(F)C=C[C@@H]21 | 79.5 ± 2.2 | 35.9 ± 1.0 |

Reactions of CC(=O)CC/C(=N\O)S(C)(=O)=O

| product | barrier (kcal/mol) | reaction energy (kcal/mol) |
|---|---|---|
| C=S(=O)(O)/C(CCC(C)=O)=N/O | 66.4 ± 0.8 | 46.2 ± 0.9 |
| C=C(N=O)S(C)(=O)=O.CC(C)=O | 77.8 ± 0.9 | 42.7 ± 0.8 |
| CC/C(=N\OC(C)=O)S(C)(=O)=O | 79.9 ± 0.9 | -5.2 ± 0.8 |
| CC(=O)CC(/C=N/O)OS(C)=O | 113.1 ± 0.8 | 11.3 ± 0.8 |

Reactions of CC/C(S)=N\O

| product | barrier (kcal/mol) | reaction energy (kcal/mol) |
|---|---|---|
| CCC(=S)NO | 31.8 ± 0.4 | -4.4 ± 0.4 |
| CC/C(S)=[NH+]\[O-] | 56.8 ± 0.4 | 10.5 ± 0.4 |
| CC.[O-]N=C=[SH+] | 79.3 ± 0.4 | 36.8 ± 0.4 |
| C/C=C(/S)N=O.[H][H] | 79.9 ± 0.4 | 47.9 ± 0.4 |
| C.C=C(S)N=O | 81.1 ± 0.5 | 33.9 ± 0.4 |
| CC.ON=C=S | 84.4 ± 0.4 | 24.6 ± 0.4 |

Reactions of N#Cc1ccc(/C(CC(=O)O)=N\O)cc1

| product | barrier (kcal/mol) | reaction energy (kcal/mol) |
|---|---|---|
| C/C(=N/O)c1ccc(C#N)cc1.O=C=O | 76.0 ± 1.1 | -6.8 ± 1.1 |

Reactions of C/C(CC(C)(C)C)=N\O

| product | barrier (kcal/mol) | reaction energy (kcal/mol) |
|---|---|---|
| C/C(CC(C)(C)C)=[NH+]\[O-] | 55.1 ± 0.6 | 9.9 ± 0.6 |
| C/C(=C/C(C)(C)C)NO | 70.2 ± 0.6 | 17.4 ± 0.6 |